Calculated barriers (gas phase, no zero-point energy; machine-learned potential, ±2 kcal/mol)

product, barrier (kcal/mol)

CC(C)(N=S)SS
CC1(C)N=[SH]SS1	17.0
CC(C)([S-])/N=[S+]\S	26.0